Calculated reactions and barriers (gas phase, no zero-point energy; relative to separate molecules; from a machine-learned potential, ±0.7 kcal/mol)

reactant: OC(F)[CH:3]=[S:4].ONC(=[O:1])[SH:2]
product: ONC([O:1][C@H:3]([C@@H](O)F)[SH:4])=[S:2]
bonds: broken S2-H5; formed O1-C3, H5-S4
reaction energy: -11.9 kcal/mol
barrier: 13.4 kcal/mol

reactant: O=C(NO)[SH:1].OC(F)[CH:2]=[S:3]
product: O=C(NO)[S:1][C@H:2]([C@@H](O)F)[SH:3]
bonds: broken S1-H4; formed S1-C2, H4-S3
reaction energy: -25.5 kcal/mol
barrier: 23.8 kcal/mol

reactant: O=C(S)N[OH:1].OC(F)[CH:2]=[S:3]
product: O=C(S)N[O:1][C@H:2]([C@@H](O)F)[SH:3]
bonds: broken O1-H4; formed O1-C2, H4-S3
reaction energy: -15.9 kcal/mol
barrier: 28.0 kcal/mol